Computed barriers and reaction energies (gas phase, electronic energies; relative to separate molecules; products apart, ions in contact)

CC[C:1]1=[C:2](Br)OO1.NO/[C:3](Cl)=C/[OH:4] → CC[C@H:1]1OO[C@:2]1(Br)[C@@:3](Cl)(C=[O:4])ON (addition): broken O4–H5; formed C1–H5, C2–C3; activation energy 32 ± 1 kcal/mol, reaction energy -38 ± 1 kcal/mol

C/[C:1](Br)=C\[N:2](C)[CH2:3][NH2:4] → C[CH:1](Br)/C=[N:2]/C.[CH2:3]=[NH:4] (fragmentation): broken N2–C3, N4–H5; formed C1–H5; activation energy 44 ± 1 kcal/mol, reaction energy 13 ± 1 kcal/mol

C/C(Br)=C\[N:1](C)[CH2:2][NH2:3] → C/C(Br)=C\[NH:1]C.[CH2:2]=[NH:3] (fragmentation): broken N1–C2, N3–H4; formed N1–H4; activation energy 59 ± 1 kcal/mol, reaction energy 19 ± 1 kcal/mol

C/[C:1](Br)=C\[N:2](C)[CH2:3]N → C[C:1](Br)(/C=[N:2]/C)[CH2:3]N ([1,3] shift of a group): broken N2–C3; formed C1–C3; activation energy 68 ± 2 kcal/mol, reaction energy -12 ± 1 kcal/mol

C[C:1]1=CN=C(N=O)[CH2:2]1 → C[CH:1]1C=NC(N=O)=[CH:2]1 ([1,5] hydrogen shift): broken C2–H3; formed C1–H3; activation energy 30 ± 2 kcal/mol, reaction energy 4 ± 2 kcal/mol

CC1=CN=[C:1](N=O)[CH2:2]1 → CC1=[CH:2][CH:1](N=O)N=C1 ([1,5] hydrogen shift): broken C2–H3; formed C1–H3; activation energy 31 ± 2 kcal/mol, reaction energy 3 ± 2 kcal/mol

CC1=CN=C(N=[O:1])[CH2:2]1 → CC1=[CH:2]/C(=N\[OH:1])N=C1 ([1,7] hydrogen shift): broken C2–H3; formed O1–H3; activation energy 33 ± 2 kcal/mol, reaction energy -18 ± 2 kcal/mol

O=N[C:2]1=NC=C([CH3:1])C1 → O=N[CH:2]1CC(=[CH2:1])C=N1 ([1,5] hydrogen shift): broken C1–H3; formed C2–H3; activation energy 77 ± 2 kcal/mol, reaction energy 5 ± 2 kcal/mol

CCN[CH2:1][C:2]#C[S:3][Br:4] → CCN/[CH:1]=[CH:2]/C#[S+:3].[Br-:4] (loss of bromide): broken C1–H5, S3–Br4; formed C2–H5; activation energy 43 ± 1 kcal/mol, reaction energy -22 ± 1 kcal/mol

BrSC#CC[NH:3][CH2:2][CH3:1] → BrSC#CC[N:3]=[CH2:2].[CH4:1] (loss of methane): broken C1–C2, N3–H4; formed C1–H4; activation energy 88 ± 2 kcal/mol, reaction energy 19 ± 1 kcal/mol